Calculated reactions, lowest barriers found (electronic energies, gas phase; products apart; closed-shell steps only; from a machine-learned potential)

**CC(=O)OC1CCCCC1**

| product | barrier (kcal/mol) | reaction energy (kcal/mol) | kind |
|---|---|---|---|
| C1=CCCCC1.CC(=O)O | 52.6 ± 0.4 | 17.4 ± 0.4 | loss of acetic acid |
| C=C(O)OC1CCCCC1 | 74.5 ± 0.4 | 26.6 ± 0.4 | [1,3] hydrogen shift |
| C=C=O.OC1CCCCC1 | 77.0 ± 0.4 | 41.1 ± 0.4 | loss of ketene |


**F[C@H]1CC[C@H]([SiH3])CC1**

| product | barrier (kcal/mol) | reaction energy (kcal/mol) | kind |
|---|---|---|---|
| F.[SiH3]C1CC=CCC1 | 62.9 ± 0.6 | 15.5 ± 0.6 | loss of hydrogen fluoride |
| FC[C@@H]1CC[C@@H]([SiH3])C1 | 92.3 ± 0.6 | 8.5 ± 0.6 |  |
| CCC(F)C/C=C\[SiH3] | 93.6 ± 2.1 | 20.2 ± 0.6 |  |